Calculated reactions, lowest barriers found (gas phase, electronic energies; products apart)

Start: OC1C=C(Cc2ccccc2)C1
1. C=C(/C=C/O)Cc1ccccc1; activation energy 121 ± 2 kJ/mol, ΔE = -47 ± 2 kJ/mol
2. OC1=C[C@]2(C1)C[C@@]21C=CC=CC1; activation energy 293 ± 2 kJ/mol, ΔE = 161 ± 2 kJ/mol
3. C=C(CC=O)Cc1ccccc1; activation energy 308 ± 2 kJ/mol, ΔE = -66 ± 2 kJ/mol
4. C/C(=C\C=O)Cc1ccccc1; activation energy 320 ± 2 kJ/mol, ΔE = -82 ± 2 kJ/mol
5. C1=CC(Cc2ccccc2)=C1.O; activation energy 341 ± 2 kJ/mol, ΔE = 207 ± 2 kJ/mol

---

Start: CCC1=CCC1
1. C=CC(=C)CC; activation energy 152 ± 2 kJ/mol, ΔE = -40 ± 1 kJ/mol
2. C#CCC.C=C; activation energy 336 ± 8 kJ/mol, ΔE = 133 ± 1 kJ/mol
3. C1CC2(C1)CC2; activation energy 366 ± 8 kJ/mol, ΔE = 29 ± 1 kJ/mol
4. CC=C=CCC; activation energy 431 ± 1 kJ/mol, ΔE = 15 ± 1 kJ/mol

---

Start: CC#CC1=CC(CCO)C1
1. C=C(C#CC)/C=C/CCO; activation energy 143 ± 2 kJ/mol, ΔE = -45 ± 2 kJ/mol
2. CC#C[C@@]12C[C@@H](CCO1)C2; activation energy 271 ± 9 kJ/mol, ΔE = -28 ± 2 kJ/mol
3. C=C=C=C1CC(CCO)C1; activation energy 306 ± 2 kJ/mol, ΔE = 43 ± 2 kJ/mol
4. CC=C=C1C[C@H]2[C@@H](CO)[C@@H]12; activation energy 371 ± 2 kJ/mol, ΔE = 43 ± 2 kJ/mol

---

Start: O=C(O)C1=CC(C2CC2)C1
1. C=C(/C=C/C1CC1)C(=O)O; activation energy 129 ± 2 kJ/mol, ΔE = -36 ± 2 kJ/mol
2. C=C(/C=C\C1CC1)C(=O)O; activation energy 158 ± 2 kJ/mol, ΔE = -32 ± 2 kJ/mol
3. C1=CC(C2CC2)C1.O=C=O; activation energy 299 ± 2 kJ/mol, ΔE = -6 ± 2 kJ/mol
4. OC(O)=C1C[C@H]2[C@@H]1C21CC1; activation energy 445 ± 2 kJ/mol, ΔE = 170 ± 2 kJ/mol

---

Start: FC(F)C1=CC(OC(F)(F)F)C1
1. C=C(/C=C/OC(F)(F)F)C(F)F; activation energy 130 ± 4 kJ/mol, ΔE = -36 ± 4 kJ/mol
2. FC(F)C1(F)C=CC1.O=C(F)F; activation energy 246 ± 4 kJ/mol, ΔE = 45 ± 4 kJ/mol
3. FC(F)=C1C=CC1.OC(F)(F)F; activation energy 275 ± 4 kJ/mol, ΔE = 87 ± 4 kJ/mol

---

Start: OCC1C=C(OC(F)(F)F)C1
1. C=C(/C=C\CO)OC(F)(F)F; activation energy 159 ± 3 kJ/mol, ΔE = -21 ± 3 kJ/mol
2. C=O.FC(F)(F)OC1C=CC1; activation energy 228 ± 3 kJ/mol, ΔE = 91 ± 3 kJ/mol
3. C=C1C=C(OC(F)(F)F)C1.O; activation energy 313 ± 3 kJ/mol, ΔE = 44 ± 3 kJ/mol
4. FC(F)(F)O[C@H]1C[C@@H]2CO[C@@H]21; activation energy 315 ± 3 kJ/mol, ΔE = 36 ± 3 kJ/mol
5. C=O.FC(F)(F)OC1=CCC1; activation energy 396 ± 3 kJ/mol, ΔE = 84 ± 3 kJ/mol